Loss of butadiene, calculated barrier (gas phase, electronic energies; relative to separate molecules; closed-shell steps only)

(barrier; kJ/mol)
- C=C[C@@H](C)[C@H]1CC=N1 → C1=NCC1.C=CC=C: 248 ± 2
- C/C=C/CN(C=O)CF → C=CC=C.O=CNCF: 348 ± 3
- C=CCCN=C=O → C=CC=C.N#CO: 264 ± 2
- C/C=C\CC(C)(CN)CS → C=CC=C.CC(CN)CS: 305 ± 9
- C=CCCN=C=O.[N-]=[N+]=N → C=CC=C.N#CO.[N-]=[N+]=N: 297 ± 3